Computed reactant, transition state and product (electronic energies, gas phase; ±2 kJ/mol)

C[N+](C)=C/C=C(\N)O.N → CN(C)/C=C/C(N)=O.[NH4+] (hydrogen transfer between molecules)

23
reactant, positions in Å
C -0.200 -0.374 0.342
C 0.066 -0.634 -0.985
N -0.033 0.231 -1.977
C -0.497 1.588 -1.736
C 0.405 -0.098 -3.326
C -0.133 -1.383 1.329
N -0.076 -2.684 1.059
O -0.122 -1.110 2.595
H -0.429 0.621 0.683
H 0.416 -1.615 -1.284
H 0.261 2.166 -1.206
H -0.702 2.062 -2.690
H -1.413 1.567 -1.148
H 0.722 -1.135 -3.363
H -0.414 0.053 -4.026
H 1.240 0.539 -3.613
H -0.006 -3.325 1.830
H -0.300 -3.048 0.154
N 0.132 1.363 3.444
H 0.878 1.917 3.043
H -0.038 -0.113 2.819
H 0.369 1.233 4.421
H -0.702 1.938 3.430

23
transition state, 46 kJ/mol above the reactant
C -0.270 -0.276 0.087
C 0.061 -0.517 -1.214
N -0.120 0.328 -2.235
C -0.701 1.631 -1.990
C 0.528 0.109 -3.514
C -0.063 -1.224 1.155
N 0.103 -2.533 0.871
O -0.012 -0.841 2.345
H -0.633 0.689 0.401
H 0.534 -1.453 -1.490
H -0.028 2.260 -1.401
H -0.892 2.117 -2.941
H -1.642 1.524 -1.453
H 0.860 -0.923 -3.580
H -0.175 0.306 -4.321
H 1.392 0.765 -3.632
H 0.225 -3.165 1.641
H -0.175 -2.913 -0.013
N 0.088 0.790 4.241
H 0.711 0.795 3.430
H -0.447 -0.067 4.067
H 0.601 0.754 5.116
H -0.522 1.602 4.222

23
product, +22 kJ/mol relative to the reactant
C -0.091 0.209 -0.010
C 0.264 -0.087 -1.298
N 0.149 0.726 -2.346
C -0.400 2.058 -2.183
C 0.738 0.396 -3.631
C 0.024 -0.714 1.076
N 0.223 -2.030 0.857
O -0.068 -0.292 2.261
H -0.415 1.197 0.272
H 0.700 -1.050 -1.540
H 0.297 2.708 -1.652
H -0.597 2.477 -3.165
H -1.334 2.009 -1.627
H 1.081 -0.634 -3.622
H -0.003 0.516 -4.420
H 1.586 1.048 -3.844
H 0.468 -2.624 1.626
H 0.248 -2.418 -0.066
N -0.694 -0.757 4.634
H -0.408 -0.702 3.554
H -1.285 -1.556 4.831
H 0.137 -0.810 5.215
H -1.201 0.089 4.874

Bond lengths, start to saddle to product (Å; atoms in order): O8–H21 1.02, 1.94, 3.11; N19–H21 1.61, 1.03, 1.01


O=NC1(F)CS1 → C=C(F)SN=O

8
reactant, positions in Å
O 0.403 -0.479 2.001
N -0.451 0.265 1.601
C -0.367 0.523 0.140
F -1.513 1.111 -0.234
C 0.278 -0.437 -0.767
S 1.174 1.130 -0.511
H 0.735 -1.308 -0.316
H -0.180 -0.556 -1.739

8
transition state, 167 kJ/mol above the reactant
O 0.344 -0.438 2.203
N -0.061 0.496 1.639
C -0.277 0.505 -0.121
F -1.457 1.096 -0.329
C 0.034 -0.639 -0.839
S 1.201 1.431 -0.187
H 0.835 -1.267 -0.483
H -0.540 -0.934 -1.708

8
product, -17 kJ/mol relative to the reactant
O 1.166 0.285 2.881
N 0.482 0.126 1.948
C -0.288 0.504 -0.585
F -1.313 1.346 -0.797
C -0.311 -0.724 -1.093
S 0.975 1.154 0.419
H 0.528 -1.380 -0.936
H -1.162 -1.063 -1.664

Changing bonds at start, saddle and product (Å; atoms numbered as listed): N2–C3 1.49, 1.77, 2.67; C5–S6 1.82, 2.46, 2.73; N2–S6 2.80, 2.41, 1.91